Easiest reactions found, calculated (gas phase, no zero-point energy; products apart; closed-shell steps only; ±0.7 kcal/mol)

product, reaction energy, barrier (kcal/mol)

Reactions of CC(C)CNC(=O)C(C)N
C/C(N)=C(\O)NCC(C)C	26.7	69.8  ([1,3] hydrogen shift)
C=C(C)C.CC(N)C(=N)O	30.0	70.2
C/C(N)=C(/[O-])[NH2+]CC(C)C	46.7	79.9  ([1,3] hydrogen shift)
C[C@@H]1CN[C@](O)([C@H](C)N)C1	9.8	88.5
C=C(C)C.CC(N)C(N)=O	17.7	88.7
CC(C)CN=C=O.CCN	22.0	90.6

* * *

Reactions of NCC(=O)NCF
NC/C(O)=N\CF	17.6	48.9  ([1,3] hydrogen shift)
C=NC(=O)CN.F	26.0	54.6  (loss of hydrogen fluoride)
C=N.NCC(=O)F	26.4	57.5
N=C(CN)OCF	18.0	79.2  ([1,3] shift of a group)
NC=C=O.NCF	44.3	79.7